Calculated relative energies of isomers, kJ/mol (electronic energies, gas phase; best shapes found; ±3 kJ/mol)

| isomer | energy |
|---|---|
| N=CC/C(C=O)=N/C(=O)Br | 0 |
| O=C(Br)N1N=CC/C1=C\O | 12 |
| O=C[C@]12C[C@H]1NN2C(=O)Br | 171 |
| O=C(Br)N1[NH+]=CC/C1=C\[O-] | 213 |

| isomer | energy |
|---|---|
| C=C[C@H]1O/C(=C\C)C[Si@H]1O | 0 |
| C#CCC(C)C(=O)C[SiH2]O | 41 |
| C=C=CO/C(=C\C)C[SiH2]O | 142 |